Easiest reactions found, calculated (electronic energies, gas phase; products apart; machine-learned potential, ±3 kJ/mol)

Start: C[C@H]1O[C@H](O)CS[C@H]1C
* C[C@@H](O)[C@H](C)SCC=O, barrier 188 kJ/mol, ΔE 37 kJ/mol
* C[C@@H](O)[C@H](C)S/C=C\O, barrier 285 kJ/mol, ΔE 51 kJ/mol
* C[C@H]1OC=CS[C@H]1C.O, barrier 286 kJ/mol, ΔE 58 kJ/mol  (loss of water)
* CC1C(C)[S+]1CC([O-])O, barrier 303 kJ/mol, ΔE 242 kJ/mol  ([1,4] shift of a group)
* C=C[C@@H](C)O[C@H](O)CS, barrier 305 kJ/mol, ΔE 84 kJ/mol
* C[C@@H](O)[C@H](C)S/C=C/O, barrier 338 kJ/mol, ΔE 73 kJ/mol